Lowest calculated barriers found (gas phase, no zero-point energy; products apart; machine-learned potential, ±0.7 kcal/mol)

CC1C=CC=C(N)C1(Cl)Cl
→ C[C@@H]1C(Cl)=C(N)C=C[C@@H]1Cl: ΔE = -3.3 kcal/mol   Ea = 26.9 kcal/mol
→ Cc1cccc(N)c1Cl.Cl: ΔE = -19.6 kcal/mol   Ea = 31.6 kcal/mol
→ CC1=CC=CC(N)C1(Cl)Cl: ΔE = 2.3 kcal/mol   Ea = 44.8 kcal/mol
→ CC1C=CCC(=N)C1(Cl)Cl: ΔE = 1.4 kcal/mol   Ea = 66.6 kcal/mol
→ CC1CC=CC(=N)C1(Cl)Cl: ΔE = -2.4 kcal/mol   Ea = 73.8 kcal/mol